Calculated reactions (electronic energies, gas phase; relative to separate molecules; closed-shell steps only)

reactant: C/C=C(/C)CN(C)NN
product: C/C=C(/C)CNC.N=N
barrier: 207 ± 9 kJ/mol


reactant: COCC(C(=O)O)C(=O)O
product: COCC=C(O)O.O=C=O
barrier: 128 ± 2 kJ/mol

reactant: COCC(C(=O)O)C(=O)O
product: COCC1C(=O)OC1(O)O
barrier: 183 ± 2 kJ/mol

reactant: COCC(C(=O)O)C(=O)O
product: COCC(C(=O)O)=C(O)O
barrier: 270 ± 2 kJ/mol

reactant: COCC(C(=O)O)C(=O)O
product: COCCC(=O)O.O=C=O
barrier: 314 ± 2 kJ/mol

reactant: COCC(C(=O)O)C(=O)O
product: O=C(O)C1COCC1(O)O
barrier: 350 ± 2 kJ/mol


reactant: CP1CCC1=N.NNC(O)(Cl)Cl
product: CP1CCC1=[NH2+].NNC(=O)Cl.[Cl-]
barrier: -37 ± 4 kJ/mol


reactant: NC(=C=O)C1(N)C=CC1
product: C=C/C=C(/N)C(N)=C=O
barrier: 96 ± 3 kJ/mol

reactant: NC(=C=O)C1(N)C=CC1
product: NC1=C(N)C(=O)C=CC1
barrier: 134 ± 3 kJ/mol


reactant: C/N=C(\Cl)OC.N=C=C1OC1=O
product: CO/C(Cl)=[N+](/C)C(=C=N)C(=O)[O-]
barrier: 21 ± 4 kJ/mol

reactant: C/N=C(\Cl)OC.N=C=C1OC1=O
product: C=NC(Cl)(OC)/C(N)=C1\OC1=O
barrier: 154 ± 4 kJ/mol


reactant: CCCC(C)ON(C)C
product: C=CCCC.CN(C)O
barrier: 293 ± 3 kJ/mol

reactant: CCCC(C)ON(C)C
product: C=C(C)ON(C)C.CC
barrier: 402 ± 9 kJ/mol